Easiest reactions found, calculated (electronic energies, gas phase; relative to separate molecules)

# CN1C[SiH2]1.N#COC(S)S

| product | barrier (kJ/mol) | reaction energy (kJ/mol) | kind |
|---|---|---|---|
| CN1[SiH2]CN=C1OC(S)S | 202 ± 9 | -290 ± 3 |  |